[2+1] cycloaddition: 6 computed examples (gas phase, no zero-point energy; relative to separate molecules; machine-learned potential)

(barrier, reaction energy; eV)
- COC1CC1=S.F[C@@H]1[C@@H]2O[C]N12 → CO[C@@H]1C[C@@]12S[C@]21O[C@H]2[C@@H](F)N21: -0.06 ± 0.04, -3.06 ± 0.04
- CN=[N+]=[N-].O/C=C\c1cccs1 → C/N=N/N1[C@H](O)[C@@H]1c1cccs1: 1.24 ± 0.04, +0.24 ± 0.04
- C=C(C)/C=C\O.C=[N+]=[N-] → C=NN1CC1(C)/C=C\O: 1.25 ± 0.03, -0.23 ± 0.03
- C=[N+]=[N-].CS/C=C\O → C=NN1[C@H](O)[C@@H]1SC: 1.37 ± 0.02, -0.10 ± 0.02
- C=CO.C=[N+]=[N-] → C=NN1CC1O: 1.38 ± 0.02, -0.14 ± 0.02
- C=CO.CN=[N+]=[N-] → C/N=N/N1CC1O: 1.60 ± 0.02, +0.27 ± 0.02